Calculated reactions, lowest barriers found (electronic energies, gas phase; reactants and products apart; closed-shell steps only)

Reactant: C=[N+]=[N-].CSCC(=O)OC(C)=O
Product: CSCC1(OC(C)=O)N=NCO1
Barrier: 20 ± 1 kcal/mol
Reaction energy: -19 ± 1 kcal/mol

Reactant: C=[N+]=[N-].CSCC(=O)OC(C)=O
Product: CSCC(=O)OC1(C)N=NCO1
Barrier: 21 ± 1 kcal/mol
Reaction energy: -18 ± 1 kcal/mol

Reactant: C=[N+]=[N-].CSCC(=O)OC(C)=O
Product: CSCC(=O)OCC(C)=O.N#N
Barrier: 28 ± 1 kcal/mol
Reaction energy: -62 ± 1 kcal/mol

Reactant: C=[N+]=[N-].CSCC(=O)OC(C)=O
Product: C#[N+]/N=C(\C)[O-].CSCC(=O)O
Barrier: 41 ± 1 kcal/mol
Reaction energy: 19 ± 1 kcal/mol

Reactant: C=[N+]=[N-].CSCC(=O)OC(C)=O
Product: N#N.[CH2-]/[O+]=C(/C)OC(=O)CSC
Barrier: 51 ± 2 kcal/mol
Reaction energy: 7 ± 1 kcal/mol

Reactant: C#[N+][O-].CC(=O)OC(=O)CC(=O)O
Product: CC1(OC(=O)CC(=O)O)OC=NO1
Barrier: 19 ± 1 kcal/mol
Reaction energy: -31 ± 1 kcal/mol

Reactant: CC(=O)OC(=O)CB(O)O.F
Product: CC(O)(F)OC(=O)CB(O)O
Barrier: 27 ± 1 kcal/mol
Reaction energy: -10 ± 1 kcal/mol

Reactant: CC(=O)OC(=O)CB(O)O.F
Product: C.O=C(F)OC(=O)CB(O)O
Barrier: 74 ± 1 kcal/mol
Reaction energy: 5 ± 1 kcal/mol

Reactant: CS(=O)(=O)CF.NO
Product: CS(=O)(O)(CF)ON
Barrier: 43 ± 1 kcal/mol
Reaction energy: 33 ± 1 kcal/mol

Reactant: CS(=O)(=O)CF.NO
Product: CS(=O)(O)(CF)NO
Barrier: 50 ± 1 kcal/mol
Reaction energy: 39 ± 1 kcal/mol

Reactant: CS(=O)(=O)CF.NO
Product: CS(=O)(=O)CNO.F
Barrier: 58 ± 1 kcal/mol
Reaction energy: -13 ± 1 kcal/mol

Reactant: CF.OO
Product: COO.F
Barrier: 63 ± 1 kcal/mol
Reaction energy: -6 ± 1 kcal/mol

Reactant: CF.OO
Product: OOCF.[H][H]
Barrier: 103 ± 1 kcal/mol
Reaction energy: 10 ± 1 kcal/mol

Reactant: BC.CCF
Product: CBC(C)F.[H][H]
Barrier: 24 ± 1 kcal/mol
Reaction energy: 4 ± 1 kcal/mol

Reactant: BC.CCF
Product: CBCCF.[H][H]
Barrier: 24 ± 1 kcal/mol
Reaction energy: 3 ± 1 kcal/mol

Reactant: BC.CCF
Product: BC(C)F.C
Barrier: 32 ± 1 kcal/mol
Reaction energy: 1 ± 1 kcal/mol

Reactant: BC.CCF
Product: BCCF.C
Barrier: 32 ± 1 kcal/mol
Reaction energy: -1 ± 1 kcal/mol

Reactant: BC.CCF
Product: CBF.CC
Barrier: 42 ± 1 kcal/mol
Reaction energy: -56 ± 1 kcal/mol

Reactant: FCCCl.NO
Product: Cl.NOCCF
Barrier: 58 ± 1 kcal/mol
Reaction energy: 2 ± 1 kcal/mol

Reactant: C/C(C#CC(C)O)=C/Cl
Product: CC=C=C(O)/C(C)=C\Cl
Barrier: 66 ± 1 kcal/mol
Reaction energy: 1 ± 1 kcal/mol

Reactant: C/C(C#CC(C)O)=C/Cl
Product: CC(O)=C=C=C(C)CCl
Barrier: 72 ± 1 kcal/mol
Reaction energy: 2 ± 1 kcal/mol

Reactant: C/C(C#CC(C)O)=C/Cl
Product: CC(=C=C1CC1O)CCl
Barrier: 81 ± 1 kcal/mol
Reaction energy: 20 ± 1 kcal/mol

Reactant: C/C(C#CC(C)O)=C/Cl
Product: CC=C=C=C(C)C(O)Cl
Barrier: 89 ± 1 kcal/mol
Reaction energy: 4 ± 1 kcal/mol